Computed activation energies (gas phase, no zero-point energy; relative to separate molecules; closed-shell steps only; from a machine-learned potential)

From CN1CCCCCN1P

| product | barrier (kJ/mol) |
|---|---|
| C[NH+]1CCCCCN1[PH-] | 177 ± 3 |
| C=NCCCCCNP | 291 ± 3 |
| CCCCCN(C)N=P | 381 ± 3 |
| CC1CCCN(C)N1P | 461 ± 3 |

From O=CCCCC=O

| product | barrier (kJ/mol) |
|---|---|
| OC1CCC=CO1 | 161 ± 1 |
| O=C1CCCCO1 | 229 ± 1 |
| O=CCC/C=C/O | 292 ± 1 |
| C=CCC=O.C=O | 341 ± 1 |
| O=C[C@@H]1CC[C@@H]1O | 385 ± 1 |

From CC(C)OC(O)CO

| product | barrier (kJ/mol) |
|---|---|
| CC(C)O.O=CCO | 193 ± 1 |
| CC(C)O/C=C/O.O | 301 ± 1 |
| C=C(O)OC(C)C.O | 358 ± 1 |

From CO[C@@H](C)[C@@H]1C=NC(=S)CC1

| product | barrier (kJ/mol) |
|---|---|
| CO[C@@H](C)[C@@H]1C=NC(S)=CC1 | 256 ± 3 |
| C=NC(=S)CC/C=C(/C)OC | 260 ± 3 |
| CO[C@@H](C)[C@@H]1CN=C2S[C@@H]2C1 | 277 ± 3 |
| C=CC1C=NC(=S)CC1.CO | 292 ± 3 |
| C=C[C@@H](/C=N\C=S)[C@H](C)OC | 298 ± 9 |

From N#CC1=[NH+]C=CC1CO

| product | barrier (kJ/mol) |
|---|---|
| N#CC1(CO)C=CC=[NH+]1 | 66 ± 3 |
| N#CC1=NC=CC1C[OH2+] | 210 ± 3 |
| N#C[C@@]12[NH+]=CC[C@@H]1CO2 | 235 ± 3 |

From CSC(C)CC=O

| product | barrier (kJ/mol) |
|---|---|
| C/C=C/C=O.CS | 248 ± 2 |
| C=CO.C=CSC | 250 ± 2 |
| C/C=C\C=O.CS | 254 ± 2 |
| C=CC.CS.[C-]#[O+] | 283 ± 2 |
| C=C(C)SC.C=O | 288 ± 2 |
| CSC(C)/C=C/O | 288 ± 2 |
| C=CCC=O.CS | 312 ± 9 |
| CSCC(C)C=O | 395 ± 2 |

From C=C=C1CC1F.OC#CN1CS1

| product | barrier (kJ/mol) |
|---|---|
| C/C(C(=C=O)N1CS1)=C1\CC1F | 60 ± 4 |
| C/C(C(=C=O)N1CS1)=C1/CC1F | 62 ± 4 |
| C=C1C(O)=C=NCS[C@@]12C[C@@H]2F | 84 ± 4 |

From CC[C@@H]1O[C@@]1(C)CN

| product | barrier (kJ/mol) |
|---|---|
| C/C=C/C(C)(O)CN | 259 ± 2 |
| C=C(CN)C(O)CC | 260 ± 2 |
| CCC(O)/C(C)=C\N | 263 ± 2 |
| CCC(=O)C(C)CN | 265 ± 9 |
| CC/C=[O+]/[C-](C)CN | 300 ± 9 |